Easiest reactions found, calculated (gas phase, electronic energies; products apart; closed-shell steps only)

From CC(=O)CC1CC1
* C/C(O)=C\C1CC1, Ea = 67.1 ± 0.3 kcal/mol; energy change 10.7 ± 0.3 kcal/mol
* C=C(O)CC1CC1, Ea = 68.4 ± 0.3 kcal/mol; energy change 10.9 ± 0.3 kcal/mol
* C=C(C)CC(C)=O, Ea = 69.3 ± 2.0 kcal/mol; energy change -9.1 ± 0.3 kcal/mol
* C/C=C/CC(C)=O, Ea = 70.0 ± 2.0 kcal/mol; energy change -7.9 ± 0.3 kcal/mol
* C=CCCC(C)=O, Ea = 70.3 ± 0.3 kcal/mol; energy change -6.4 ± 0.3 kcal/mol
* C/C(O)=C/C1CC1, Ea = 72.3 ± 0.3 kcal/mol; energy change 7.8 ± 0.3 kcal/mol
* CC/C=C/C(C)=O, Ea = 76.5 ± 2.0 kcal/mol; energy change -9.9 ± 0.3 kcal/mol
* C1=CC1.C=C(C)O, Ea = 77.5 ± 0.3 kcal/mol; energy change 60.8 ± 0.3 kcal/mol
* CC/C=C\C(C)=O, Ea = 80.1 ± 2.0 kcal/mol; energy change -7.7 ± 0.3 kcal/mol
* C[C@@]12C[C@@H]1CCO2, Ea = 83.6 ± 0.3 kcal/mol; energy change 5.7 ± 0.3 kcal/mol
* C[C@@]1(O)C[C@@H]2C[C@@H]21, Ea = 85.6 ± 0.3 kcal/mol; energy change 16.1 ± 0.3 kcal/mol
* C.O=C=CC1CC1, Ea = 88.6 ± 0.3 kcal/mol; energy change 25.7 ± 0.3 kcal/mol
* C=C=O.CC1CC1, Ea = 90.1 ± 0.3 kcal/mol; energy change 27.5 ± 0.3 kcal/mol
* C=C1CC1.CC=O, Ea = 91.2 ± 0.3 kcal/mol; energy change 40.1 ± 0.3 kcal/mol
* CC1(O)CC12CC2, Ea = 92.5 ± 0.4 kcal/mol; energy change 27.8 ± 0.3 kcal/mol
* C=C1CC1.C[C]O, Ea = 97.4 ± 0.3 kcal/mol; energy change 91.0 ± 0.3 kcal/mol
From CC(=O)O[C@@H]1C[C@@H]1S
* CC(=O)S[C@H]1C[C@H]1O, Ea = 50.4 ± 0.6 kcal/mol; energy change 1.9 ± 0.6 kcal/mol
* CC(=O)OC(C)C=S, Ea = 59.3 ± 0.6 kcal/mol; energy change -12.2 ± 0.6 kcal/mol
* CC(=O)O.SC1C=C1, Ea = 60.7 ± 0.6 kcal/mol; energy change 37.1 ± 0.6 kcal/mol
* C=C(O)O[C@@H]1C[C@@H]1S, Ea = 75.0 ± 0.6 kcal/mol; energy change 24.2 ± 0.6 kcal/mol
* C=C=O.O[C@@H]1C[C@@H]1S, Ea = 76.0 ± 0.6 kcal/mol; energy change 37.6 ± 0.6 kcal/mol
* C.O=C1O[C@@H]2C[C@@H]2S1, Ea = 87.8 ± 0.6 kcal/mol; energy change 3.0 ± 0.6 kcal/mol
From CS(=O)(=O)[C@@H]1C[C@@H]1CCl
* CS(=O)(O)=CC/C=C/Cl, Ea = 66.2 ± 0.7 kcal/mol; energy change 43.0 ± 0.6 kcal/mol
From O=[N+]([O-])[C@@H]1C[C@@H]1S
* [O-]/[N+](O)=C/CC=S, Ea = 23.1 ± 0.5 kcal/mol; energy change 4.4 ± 0.5 kcal/mol
* [O-]/[N+](O)=C\CC=S, Ea = 33.9 ± 0.5 kcal/mol; energy change 2.3 ± 0.5 kcal/mol
* C=CC=S.O=NO, Ea = 54.7 ± 0.5 kcal/mol; energy change 4.3 ± 0.5 kcal/mol
From C=CC[C@@H]1C[C@H]1c1ccc(N)cc1
* C=CC[C@@H]1C[C@H]1C1=CCC(=N)C=C1, Ea = 81.6 ± 0.9 kcal/mol; energy change 26.6 ± 0.9 kcal/mol
From CC(=O)O[C@@H]1C[C@H]1S
* CC(=O)OCCC=S, Ea = 59.7 ± 0.6 kcal/mol; energy change -8.6 ± 0.6 kcal/mol
* CC(=O)OC(C)C=S, Ea = 64.2 ± 0.6 kcal/mol; energy change -10.5 ± 0.6 kcal/mol
From N[C@@H]1C[C@H]1C(=O)O
* N/C=C/C=C(O)O, Ea = 50.0 ± 0.5 kcal/mol; energy change 15.8 ± 0.5 kcal/mol
* N=CCCC(=O)O, Ea = 51.3 ± 2.1 kcal/mol; energy change -9.4 ± 0.5 kcal/mol
* NC1CCC(=O)O1, Ea = 65.9 ± 0.5 kcal/mol; energy change -17.4 ± 0.5 kcal/mol
* C=C(N)C=C(O)O, Ea = 72.9 ± 0.6 kcal/mol; energy change 8.5 ± 0.5 kcal/mol
* NC1CC1=C(O)O, Ea = 80.1 ± 0.5 kcal/mol; energy change 40.3 ± 0.5 kcal/mol
* NC1CC1=C=O.O, Ea = 84.3 ± 0.5 kcal/mol; energy change 49.5 ± 0.5 kcal/mol
From Clc1ccc(C2CC2)cc1
* C=CCc1ccc(Cl)cc1, Ea = 62.7 ± 2.1 kcal/mol; energy change -4.9 ± 0.7 kcal/mol
* C/C=C/c1ccc(Cl)cc1, Ea = 63.1 ± 2.1 kcal/mol; energy change -9.4 ± 0.7 kcal/mol
* C=C(C)c1ccc(Cl)cc1, Ea = 71.7 ± 2.1 kcal/mol; energy change -8.9 ± 0.7 kcal/mol
* C=C/C=C1/C=CC(Cl)=CC1, Ea = 78.7 ± 0.7 kcal/mol; energy change 19.7 ± 0.7 kcal/mol
* Cl[C@H]1C=C[C@@]2(C=C1)[C@@H]1C[C@@H]12, Ea = 97.7 ± 0.7 kcal/mol; energy change 51.0 ± 0.7 kcal/mol
From N#CC[C@@H]1C[C@@H]1CO
* C/C(=C/CC#N)CO, Ea = 71.8 ± 2.1 kcal/mol; energy change -6.9 ± 0.6 kcal/mol
From O[C@@H]1C[C@H]1S
* OCCC=S, Ea = 53.8 ± 2.0 kcal/mol; energy change -9.6 ± 0.3 kcal/mol
* CC(O)C=S, Ea = 59.5 ± 0.3 kcal/mol; energy change -12.9 ± 0.3 kcal/mol
* O/C=C/CS, Ea = 67.0 ± 2.0 kcal/mol; energy change -10.5 ± 0.3 kcal/mol
* OC/C=C/S, Ea = 68.5 ± 0.3 kcal/mol; energy change -7.1 ± 0.3 kcal/mol
* O=CCCS, Ea = 71.9 ± 0.3 kcal/mol; energy change -19.1 ± 0.3 kcal/mol
* CC(S)C=O, Ea = 72.1 ± 0.3 kcal/mol; energy change -20.0 ± 0.3 kcal/mol
* O=C1CC1S.[H][H], Ea = 98.4 ± 0.4 kcal/mol; energy change 37.6 ± 0.4 kcal/mol
From c1cc([C@@H]2C[C@H]2C2CCC2)ccn1
* C=C(Cc1ccncc1)C1CCC1, Ea = 69.9 ± 2.2 kcal/mol; energy change -6.0 ± 0.9 kcal/mol
* C=C(CC1CCC1)c1ccncc1, Ea = 73.6 ± 2.2 kcal/mol; energy change -6.3 ± 0.9 kcal/mol
From C#CC[C@@H]1C[C@H]1OC
* C=C=C.COC1C=C1, Ea = 70.4 ± 0.3 kcal/mol; energy change 46.4 ± 0.3 kcal/mol
* C#CCCC(=C)OC, Ea = 71.5 ± 2.0 kcal/mol; energy change -13.9 ± 0.3 kcal/mol
* C=C=C.COC1=CC1, Ea = 74.3 ± 0.3 kcal/mol; energy change 47.2 ± 0.3 kcal/mol
* C#CCC1C=C1.CO, Ea = 81.9 ± 0.3 kcal/mol; energy change 42.4 ± 0.3 kcal/mol